Lowest calculated barriers found (gas phase, no zero-point energy; closed-shell steps only; ±0.018 eV)

Start: CC=C=C=C(CC)C1CO1

| product | barrier (eV) | reaction energy (eV) |
|---|---|---|
| C=CO/C(C#CCC)=C/C | 2.47 | -0.58 |
| CCC#CC1(C2CO2)CC1 | 3.41 | -0.03 |